Hydrogen shift, calculated barrier and reaction energy (gas phase, electronic energies; closed-shell steps only; machine-learned potential, ±0.6 kcal/mol)

(barrier, reaction energy; kcal/mol)
CCCN1COCC=N1 → CCC[NH+]1COC=C[N-]1: 50.4, 31.9
CC1CON=C1C(=S)Cl → CC1=C(C(=S)Cl)[N-][OH+]C1: 76.8, 62.4
C/C=N/C1POCN1C → C/C=N/C1[P-]OC[NH+]1C: 53.3, 40.9
CC1=C(C)SC(C)SC1 → CC1=[S+][C-](C)SCC1C: 52.9, 30.0
O=C1C=C(Cl)SC1 → [O-]C1=C[S+]=C(Cl)C1: 65.3, 33.7
[C]1OC[C@@H]2[SiH2][C@H]12 → C1=[O+]C[C@@H]2[SiH-][C@@H]12: 24.6, -26.0